Calculated relative energies of isomers, kcal/mol (gas phase, electronic energies; best shapes found; machine-learned potential, ±0.6 kcal/mol)

isomer,energy
CN1CCCC(O)S1,0.0
C/N=C/CCC(O)S,1.5
CCCN(C)SC=O,2.7
CN(S)CCCC=O,8.9